Computed reactions and their energies (electronic energies, gas phase; reactants and products apart; ±0.6 kcal/mol)

reaction, reaction energy (kcal/mol)
NC(Cl)(Br)C(=O)O -> Br.[NH2+]=C(Cl)C(=O)[O-] | 29
NC(Cl)(Br)C(=O)O -> Cl.N=C(Br)C(=O)O | 9
NC(Cl)(Br)C(=O)O -> N=C(Cl)C(O)(O)Br | 12
CC(=O)C#CCl.CC(C)(P)CN -> CC(=O)/C(=C\Cl)PC(C)(C)CN | -48
CC(=O)C#CCl.CC(C)(P)CN -> C.CC(C)(P)CNC(=O)C#CCl | -17
C=C(CC=N)OC#CCl -> N=CCC1=[O+][C-]=C(Cl)C1 | 9
C=C(CC=N)OC#CCl -> C#CCC=N.O=C=CCl | -1
C=C(CC=N)OC#CCl -> C=C=CC=N.O=C=CCl | -5
C=C(CC=N)OC#CCl -> N=CC[C@@]12C[C@]1(Cl)[C]O2 | 29
C/N=C/C(C)/C=C1/[SiH2]S1 -> CC1C=C([SiH2][S-])[N+](C)=C1 | -11
C/N=C/C(C)/C=C1/[SiH2]S1 -> C=N[C@@H]1[C@@H](C)[C@@H]1[C@@H]1[SiH2]S1 | 5
C/N=C/C(C)/C=C1/[SiH2]S1 -> C=N[C@@H]1[C@H](C)[C@@H]1[C@@H]1[SiH2]S1 | 7